Calculated barriers for different R in [R]COC(C)=O with water (gas phase, no zero-point energy; reactants and products apart; lowest routes found; machine-learned potential)

R = chloromethyl: CC(=O)OCCCl.O → CC(=O)O.OCCCl

| R | barrier (kcal/mol) | reaction energy (kcal/mol) |
|---|---|---|
| vinyl | 44.4 ± 0.3 | 2.9 ± 0.3 |
| ethyl | 48.1 ± 0.3 | 4.0 ± 0.3 |
| formyl | 45.1 ± 0.3 | 0.0 ± 0.3 |
| 4-methylphenyl | 45.5 ± 0.5 | 3.5 ± 0.5 |
| methoxy | 46.4 ± 0.3 | -0.1 ± 0.3 |
| difluoromethyl | 42.8 ± 0.6 | 1.3 ± 0.6 |
| isopropenyl | 44.5 ± 0.4 | 2.9 ± 0.4 |
| methylsulfonyl | 43.8 ± 0.7 | -1.3 ± 0.7 |
| chloromethyl | 43.0 ± 0.6 | 1.5 ± 0.6 |
| 2-hydroxyethyl | 44.9 ± 0.4 | 2.6 ± 0.4 |